Calculated relative energies of isomers, kcal/mol (gas phase, electronic energies; best shapes found; machine-learned potential, ±0.6 kcal/mol)

| isomer | energy |
|---|---|
| CC1=C[C@H]2CC[C@H]2CN1 | 0.0 |
| CC=C=CCC/C=C/N | 27.8 |
| CC#C[C@H]1CC[C@H]1CN | 32.2 |

| isomer | energy |
|---|---|
| N=C1[C@H](Cl)NN[C@]1(C=S)CN | 0.0 |
| N#CC(Cl)NN/C(=C/S)CN | 3.3 |
| NCC12CSNC1=C(Cl)NN2 | 7.1 |
| N=C1[C@H](Cl)NN[C@]12CN[C@H]2S | 8.7 |

| isomer | energy |
|---|---|
| CP1[C@H](P)OC[C@]1(O)CO | 0.0 |
| CP(C=P)C(O)(CO)CO | 3.8 |
| COC(P)P(C)C(=O)CO | 8.7 |
| CPC(P)OCC(=O)CO | 11.7 |

| isomer | energy |
|---|---|
| CC(=C=O)N=C(C)C | 0.0 |
| C=C(C)/N=C(\C)[C]O | 46.0 |
| C=C(C)/N=C(/C)[C]O | 52.7 |
| C=C(C)N1C(C)=C1O | 58.3 |

| isomer | energy |
|---|---|
| CCC(C=S)SC | 0.0 |
| C=C(S)C(C)SC | 2.4 |
| CSCCCC=S | 3.6 |
| CS[C@H]1CC[C@@H]1S | 5.4 |

| isomer | energy |
|---|---|
| NC1=CC(F)CCC1 | 0.0 |
| CCC/C(N)=C/[C]F | 59.5 |
| CCCC(N)C#CF | 60.4 |